Computed reactant, transition state and product (gas phase, electronic energies; ±0.6 kcal/mol)

CC(=N)/C=N/C(N)=O → CC(=N)/C=[NH+]/C(=N)[O-] ([1,3] hydrogen shift)

Reactant (Å):
C -2.1 -0.0 -0.3
C -1.0 -0.7 -1.1
N -1.1 -1.5 -2.0
C 0.4 -0.5 -0.6
N 0.6 0.3 0.4
C 2.0 0.4 0.7
N 2.2 1.2 1.8
O 2.9 -0.2 0.2
H -2.1 -0.3 0.7
H -2.0 1.0 -0.4
H -3.1 -0.3 -0.8
H -2.1 -1.6 -2.3
H 1.2 -1.0 -1.1
H 3.1 1.4 2.1
H 1.3 1.7 2.2

Transition state (Å), 47 kcal/mol above it:
C -2.0 0.1 -0.1
C -1.0 -0.7 -1.0
N -1.3 -1.4 -1.9
C 0.4 -0.6 -0.6
N 0.8 0.2 0.3
C 2.3 0.3 0.7
N 2.1 1.2 1.7
O 3.2 -0.2 0.1
H -1.9 -0.2 0.9
H -1.8 1.2 -0.2
H -3.0 -0.1 -0.5
H -2.3 -1.5 -2.1
H 1.1 -1.1 -1.2
H 2.8 1.5 2.2
H 0.8 1.0 1.3

Product (Å), at 29 kcal/mol:
C -2.0 0.1 -0.1
C -1.0 -0.6 -0.9
N -1.2 -1.4 -1.9
C 0.4 -0.5 -0.5
N 0.8 0.3 0.4
C 2.3 0.4 0.8
N 2.3 1.2 1.8
O 3.0 -0.3 0.1
H -2.0 -0.2 0.9
H -1.9 1.2 -0.2
H -3.0 -0.1 -0.5
H -2.2 -1.5 -2.1
H 1.2 -1.0 -1.1
H 3.3 1.3 2.1
H 0.2 0.8 1.0

Changing bonds at start, saddle and product (Å; atoms numbered as listed): N7–H15 1.00, 1.39, 2.32; N5–H15 2.38, 1.23, 1.01


C=C1CCC[Si]1(O)SC → C=CCCC[Si](=O)SC

Reactant (Å):
C -0.6 -1.4 1.5
C -0.7 -0.5 0.5
C -1.8 -0.6 -0.5
C -1.3 0.2 -1.8
C -0.6 1.5 -1.3
Si 0.4 0.9 0.1
O 0.7 1.9 1.4
S 2.3 0.3 -0.6
C 2.9 -0.6 0.8
H -1.3 -2.2 1.7
H 0.2 -1.3 2.3
H -2.7 -0.0 -0.2
H -2.1 -1.6 -0.8
H -2.1 0.4 -2.5
H -0.5 -0.4 -2.3
H -1.3 2.2 -1.0
H -0.0 2.0 -2.1
H -0.0 1.9 2.0
H 2.3 -1.5 1.0
H 4.0 -0.9 0.6
H 2.9 0.0 1.7

Transition state (Å), 54 kcal/mol above it:
C -0.6 -1.6 1.4
C -0.9 -0.4 0.7
C -2.0 -0.3 -0.3
C -1.4 0.2 -1.7
C -0.5 1.4 -1.4
Si 0.6 0.9 0.0
O 0.5 1.7 1.4
S 2.4 0.1 -0.6
C 3.2 -0.2 1.0
H -1.2 -2.5 1.3
H 0.3 -1.6 2.0
H -2.7 0.4 0.1
H -2.5 -1.3 -0.4
H -2.2 0.4 -2.4
H -0.9 -0.7 -2.1
H -1.1 2.3 -1.2
H 0.1 1.6 -2.3
H -0.4 0.6 1.4
H 2.9 -1.2 1.3
H 4.3 -0.1 0.8
H 2.9 0.5 1.7

Product (Å), at 25 kcal/mol:
C -0.4 -1.3 1.1
C -1.4 -0.4 1.0
C -2.3 -0.3 -0.3
C -1.4 0.1 -1.5
C -0.6 1.3 -1.2
Si 0.8 1.0 0.1
O 1.0 1.8 1.5
S 2.2 -0.2 -0.7
C 3.4 -0.3 0.7
H -0.2 -2.1 0.4
H 0.2 -1.3 2.0
H -3.0 0.4 -0.1
H -2.8 -1.3 -0.5
H -2.1 0.3 -2.3
H -0.8 -0.7 -1.7
H -1.2 2.2 -0.8
H -0.0 1.7 -2.0
H -1.6 0.3 1.8
H 3.3 -1.2 1.2
H 4.4 -0.1 0.3
H 3.1 0.5 1.4

Bond lengths, start to saddle to product (Å; atoms in order): C2–Si6 1.87, 2.09, 2.73; O7–H18 0.96, 1.41, 2.94; C2–H18 2.98, 1.34, 1.08